Computed reactions and their energies (gas phase, electronic energies; reactants and products apart; closed-shell steps only; machine-learned potential, ±0.8 kcal/mol)

CNC1=CCN1.N=C=C1CN1

| product | reaction energy (kcal/mol) | kind |
|---|---|---|
| CNC1=NCC1.N[C]C1=NC1 | 0 |  |
| CN[C@@H]1NC[C@H]1C(=N)C1=NC1 | -45 | addition |
| C/N=C1\NCC1N/C=C1\CN1 | -40 | addition |


C[C@@]1(Cl)O[C@@H]1N.N/N=C1\C2=CC21

| product | reaction energy (kcal/mol) | kind |
|---|---|---|
| CC(=O)[C@H](N)[C@]1(Cl)C=C/C1=N/N | -98 |  |


CBC[C@@H](C)[C@H](C)OC

| product | reaction energy (kcal/mol) | kind |
|---|---|---|
| C=CC(C)CBC.CO | 19 | loss of methanol |
| C.CBCC(C)(C)C=O | -1 | loss of methane |
| C/C=C(\C)OC.CBC | 17 |  |